Calculated reactions, lowest barriers found (electronic energies, gas phase; products apart; ±2 kJ/mol)

Reactions of FCCOC(=S)CS

| product | barrier (kJ/mol) | reaction energy (kJ/mol) | kind |
|---|---|---|---|
| FCCOC1(S)CS1 | 171 | 57 |  |
| C=CF.O=C(S)CS | 212 | 56 |  |
| OCCF.S=C1CS1 | 235 | 121 |  |
| FCCO/C(S)=C\S | 251 | 64 | [1,3] hydrogen shift |
| C=COC(=S)CS.F | 287 | 54 | loss of hydrogen fluoride |
| C=CF.OC(=S)CS | 300 | 63 |  |
| OCCF.S=C=CS | 334 | 140 |  |